O=C(F)CC1CC1 with 5 partners: lowest computed barriers found (electronic energies, gas phase; relative to the pair in contact; products in contact; closed-shell steps only; ±3 kJ/mol)

| partner | products | barrier (kJ/mol) | reaction energy (kJ/mol) |
|---|---|---|---|
| acetate | CC(=O)O.[O-]/C(F)=C/C1CC1 | 39 | 27 |
| methanethiolate | CS.[O-]/C(F)=C\C1CC1 | 40 | 28 |
| acetylium | CC(=O)F.[O+]#CCC1CC1 | 49 | -20 |
| chloride | O/C(F)=C/C1CC1.[Cl-] | 146 | 60 |
| bromide | BrCC1CC1.[C-]#[O+].[F-] | 267 | 202 |